Isomers by computed energy, kcal/mol (gas phase, no zero-point energy; best shapes found; machine-learned potential, ±0.6 kcal/mol)

C/C(=C\F)C(N)C=N  0.0
C=C1[C@H](F)[C@H](N)[C@@H]1N  8.3
C[C@]12N[C@H]1[C@@H](N)[C@H]2F  14.7